Lowest calculated barriers found (gas phase, no zero-point energy; reactants and products apart; closed-shell steps only; from a machine-learned potential)

Start: NC1=CNC1N=O
- N=C/C(N)=C\N=O: energy change -32.2 ± 0.5 kcal/mol, activation energy 25.7 ± 0.6 kcal/mol
- N=C=CN/C=N/O: energy change -18.0 ± 0.5 kcal/mol, activation energy 34.0 ± 0.5 kcal/mol
- [NH2+]=C1C=NC1N[O-]: energy change 14.9 ± 2.1 kcal/mol, activation energy 34.4 ± 0.5 kcal/mol

* * *

Start: CC[C@@]1(O)C[C@H]2CN21
- CCC(=O)CC1CN1: energy change -16.8 ± 0.6 kcal/mol, activation energy 42.9 ± 0.6 kcal/mol
- C=CC/N=C(/O)CC: energy change -25.4 ± 0.6 kcal/mol, activation energy 50.5 ± 0.6 kcal/mol
- CCC1=NCC(O)C1: energy change -36.0 ± 0.6 kcal/mol, activation energy 62.6 ± 2.1 kcal/mol
- CCC1=CC2CN12.O: energy change 27.2 ± 0.6 kcal/mol, activation energy 75.8 ± 0.6 kcal/mol
- C/C=C1/CC2CN12.O: energy change 18.5 ± 0.6 kcal/mol, activation energy 78.6 ± 0.6 kcal/mol

* * *

Start: CC/C(C)=C(\Cl)CC(C)Cl
- C=CC/C(Cl)=C(\C)CC.Cl: energy change 22.3 ± 0.7 kcal/mol, activation energy 58.6 ± 0.7 kcal/mol
- C=C(Cl)C(C)CC.C=CCl: energy change 30.0 ± 0.7 kcal/mol, activation energy 65.8 ± 0.7 kcal/mol
- CCC(C)=C=CC(C)Cl.Cl: energy change 30.2 ± 0.7 kcal/mol, activation energy 67.0 ± 0.7 kcal/mol
- CC[C@@]1(C)C[C@@H](Cl)C[C@@H]1Cl: energy change -12.0 ± 0.7 kcal/mol, activation energy 111.3 ± 0.7 kcal/mol

* * *

Start: C/C(Cl)=C(/C)CC(=N)S
- C=C(C)C(C)Cl.N=C=S: energy change 6.9 ± 0.6 kcal/mol, activation energy 39.9 ± 0.6 kcal/mol
- C=C(Cl)[C@@]1(C)C[C@]1(N)S: energy change 17.1 ± 0.6 kcal/mol, activation energy 43.6 ± 0.7 kcal/mol
- C/C(Cl)=C(C)\C=C(\N)S: energy change 4.2 ± 0.6 kcal/mol, activation energy 61.5 ± 0.6 kcal/mol
- C=C=C(C)CC(=N)S.Cl: energy change 30.9 ± 0.6 kcal/mol, activation energy 67.5 ± 0.6 kcal/mol

* * *

Start: C1C[SiH2]CN1.CNC=C(C)C
- CC(C)=CN(C)[SiH]1CCNC1.[H][H]: energy change -7.3 ± 0.8 kcal/mol, activation energy 44.5 ± 0.8 kcal/mol
- CNCC(C)(C)[SiH]1CCNC1: energy change -24.2 ± 0.8 kcal/mol, activation energy 45.3 ± 0.8 kcal/mol
- CNCC(C)(C)N1CC[SiH2]C1: energy change -16.5 ± 0.8 kcal/mol, activation energy 53.3 ± 0.8 kcal/mol
- CN/C=C(/C)C[SiH]1CCNC1.[H][H]: energy change 3.4 ± 0.8 kcal/mol, activation energy 74.1 ± 0.8 kcal/mol

* * *

Start: C=C(O)C(N)Br.SC#CCS
- CC(=O)C(N)Br.SC#CCS: energy change -12.7 ± 0.8 kcal/mol, activation energy 17.4 ± 0.8 kcal/mol
- N[C@@H](Br)[C@H](O)CC(=C=S)CS: energy change -38.3 ± 0.8 kcal/mol, activation energy 24.9 ± 0.8 kcal/mol
- NC(Br)C(=O)C/C(S)=C/CS: energy change -51.0 ± 0.8 kcal/mol, activation energy 25.8 ± 0.8 kcal/mol

* * *

Start: CC1=C2N(N)N2O1.PC(=S)C1=CN1
- CC1(S/C(P)=C2C=[NH+]/2)ON=C1[N-]N: energy change -87.7 ± 2.2 kcal/mol, activation energy -0.6 ± 2.3 kcal/mol

* * *

Start: C=CC1(OCC)CCC1
- CC=C1CCC1.CC=O: energy change 6.7 ± 0.4 kcal/mol, activation energy 48.3 ± 0.4 kcal/mol
- C=C=C1CCC1.CCO: energy change 31.4 ± 0.4 kcal/mol, activation energy 79.2 ± 0.4 kcal/mol
- C[C@@H]1OC2(CCC2)[C@H]1C: energy change -6.0 ± 0.4 kcal/mol, activation energy 93.9 ± 0.4 kcal/mol